Calculated reactions, lowest barriers found (gas phase, electronic energies; reactants and products apart; closed-shell steps only)

Reactions of N=C1NC=C1F.O=C1C=NC1F

| product | barrier (kcal/mol) | reaction energy (kcal/mol) |
|---|---|---|
| O[C@@]1(NC2=NC=C2F)C=N[C@@H]1F | 15.9 ± 0.9 | 2.5 ± 0.8 |
| N=C1N=C[C@@]1(F)[C@@]1(O)C=N[C@@H]1F | 21.4 ± 0.8 | -23.2 ± 0.8 |
| O=C1C(F)=N[C@@H]1N[C@@H]1NC=C1F | 35.4 ± 0.8 | -19.8 ± 0.8 |

Reactions of CNCCSC=O

| product | barrier (kcal/mol) | reaction energy (kcal/mol) |
|---|---|---|
| C=CNC.OC=S | 55.9 ± 0.5 | 21.3 ± 0.5 |
| C=CSC=O.CN | 61.0 ± 0.5 | 20.4 ± 0.5 |
| CNCCS.[C-]#[O+] | 61.9 ± 0.5 | 6.7 ± 0.5 |

Reactions of CC(=O)C#[PH2]

| product | barrier (kcal/mol) | reaction energy (kcal/mol) |
|---|---|---|
| CC(P)=C=O | 10.4 ± 0.4 | -48.9 ± 0.4 |
| CC(=O)C=P | 18.0 ± 0.3 | -50.9 ± 0.4 |
| CC(O)=C=P | 21.2 ± 0.4 | -32.7 ± 0.4 |

Reactions of CNC[C@@H]1CCN[C@@H]1NC

| product | barrier (kcal/mol) | reaction energy (kcal/mol) |
|---|---|---|
| CN.CNCC1C=NCC1 | 57.8 ± 0.7 | 12.7 ± 0.7 |
| CN/C=N\CCCCNC | 85.0 ± 0.7 | 8.4 ± 0.7 |
| CN/C=N/CCCCNC | 85.3 ± 0.7 | 2.0 ± 0.7 |

Reactions of C=C(C=N)C(N)NN

| product | barrier (kcal/mol) | reaction energy (kcal/mol) |
|---|---|---|
| C=C(C=N)/C=N/N.N | 53.2 ± 0.6 | 4.2 ± 0.6 |
| C=C(C=N)/C=N\N.N | 60.3 ± 0.6 | 6.2 ± 0.6 |
| C[C@@]1(C=N)NN[C@@H]1N | 73.8 ± 0.6 | 6.0 ± 0.6 |
| C=C(C=N)C=N.NN | 81.5 ± 0.6 | 17.4 ± 0.6 |

Reactions of CC=C=NNSC(C)SC

| product | barrier (kcal/mol) | reaction energy (kcal/mol) |
|---|---|---|
| CS[C@@H](C)SN[C@H](C)C#N | 20.3 ± 2.1 | -44.0 ± 0.7 |
| C/C=C/N=N.CSC(C)=S | 36.9 ± 0.8 | -8.2 ± 0.7 |
| C/C=C/N=N/SC(C)SC | 54.3 ± 0.7 | -16.6 ± 0.7 |

Reactions of CC1BN(PS)CNO1

| product | barrier (kcal/mol) | reaction energy (kcal/mol) |
|---|---|---|
| CC1BNCNO1.P=S | 43.4 ± 0.6 | 27.3 ± 0.6 |
| CC(O)BN(C=N)PS | 54.1 ± 2.1 | -29.7 ± 0.7 |
| C=NOC(C)BNPS | 59.3 ± 0.6 | 3.5 ± 0.6 |
| C=CBN(CNO)PS | 67.6 ± 0.6 | 11.8 ± 0.6 |

Reactions of OC1CNCCC1=S

| product | barrier (kcal/mol) | reaction energy (kcal/mol) |
|---|---|---|
| C=C1SCNCC1O | 47.2 ± 0.6 | 5.9 ± 0.6 |
| OC1C[NH2+]CC=C1[S-] | 52.8 ± 0.6 | 29.2 ± 0.6 |
| O[C@@H]1C=[NH+]CC[C@H]1[S-] | 53.7 ± 0.6 | 34.9 ± 0.6 |
| CCNCC1OC1=S | 93.4 ± 0.6 | 32.5 ± 0.6 |
| O=CCNCCC=S | 100.3 ± 0.6 | 20.3 ± 0.6 |
| CNCCC(=S)C=O | 100.3 ± 0.6 | 16.6 ± 0.6 |